Calculated reactions, lowest barriers found (gas phase, no zero-point energy; reactants and products apart; closed-shell steps only; machine-learned potential)

Start: FN1N2NN12.N#C[Si](O)(F)Cl

| product | barrier (eV) | reaction energy (eV) | kind |
|---|---|---|---|
| Cl.N#C[Si](O)(F)N1N2N(F)N21 | 1.37 ± 0.03 | +0.77 ± 0.03 |  |

---

Start: O=C(F)/C=C/F.O=C1CC2NN12

| product | barrier (eV) | reaction energy (eV) | kind |
|---|---|---|---|
| O=C(F)C[C@H](F)OC1=C[C@@H]2NN12 | 2.15 ± 0.04 | +0.36 ± 0.04 | addition |
| O=C(F)[C@H](CF)OC1=C[C@H]2NN12 | 2.55 ± 0.04 | +0.84 ± 0.04 | addition |

---

Start: CC1=C(CO)CCC1F

| product | barrier (eV) | reaction energy (eV) | kind |
|---|---|---|---|
| CC1=C(CO)CC=C1.F | 2.35 ± 0.03 | +0.47 ± 0.03 | loss of hydrogen fluoride |
| CC1=CCC=C1CO.F | 2.42 ± 0.03 | +0.44 ± 0.03 | loss of hydrogen fluoride |
| C=C1CCC(F)C1=C.O | 2.99 ± 0.03 | +0.61 ± 0.03 | loss of water |
| C[C@H]1[C@H](F)CC[C@@]12CO2 | 3.07 ± 0.03 | +0.57 ± 0.03 |  |
| C=C1CCC(F)=C1C.O | 3.77 ± 0.03 | +0.31 ± 0.03 | loss of water |

---

Start: CCNC[C@H](C)[C@@H](C)S

| product | barrier (eV) | reaction energy (eV) | kind |
|---|---|---|---|
| C=CC(C)CNCC.S | 2.88 ± 0.03 | +0.91 ± 0.03 | loss of hydrogen sulfide |
| CC[NH2+]C[C-](C)C(C)S | 2.90 ± 0.03 | +2.68 ± 0.03 | [1,3] hydrogen shift |
| CC=S.CCCNCC | 3.40 ± 0.03 | +0.96 ± 0.03 |  |
| C.C=NC[C@H](C)[C@@H](C)S | 3.73 ± 0.09 | +0.68 ± 0.03 | loss of methane |
| C.CCN/C=C/C(C)S | 4.03 ± 0.09 | +0.62 ± 0.03 | loss of methane |
| C=NCC.CCC(C)S | 4.56 ± 0.03 | +0.78 ± 0.03 |  |

---

Start: C=NC(=C)C(C)(C)Cl

| product | barrier (eV) | reaction energy (eV) | kind |
|---|---|---|---|
| CC(C)(Cl)C1=NCC1 | 1.64 ± 0.02 | +0.02 ± 0.02 | ring closure (ring of 4) |
| C=NC(=C)C(=C)C.Cl | 2.01 ± 0.02 | +0.75 ± 0.02 | loss of hydrogen chloride |
| CC1(C)C/C1=N/CCl | 2.58 ± 0.02 | +0.71 ± 0.02 |  |
| C=C(C)Cl.C=C=NC | 3.03 ± 0.03 | +1.36 ± 0.02 |  |

---

Start: C1#[N+][CH-]CN1.S=C/C=C1/CN1

| product | barrier (eV) | reaction energy (eV) | kind |
|---|---|---|---|
| C1=NC=NC1.S=C/C=C1/CN1 | 0.05 ± 0.03 | -1.69 ± 0.03 |  |
| S=C[C@H]([C@@H]1CN1)N1[C]CN[C]1 | 2.21 ± 0.04 | -0.15 ± 0.04 | addition |

---

Start: CCc1cco[siH]1

| product | barrier (eV) | reaction energy (eV) | kind |
|---|---|---|---|
| CCC1C=C[O+]=[Si-]1 | 0.62 ± 0.02 | -0.27 ± 0.02 | [1,2] hydrogen shift |
| C/C=C1\C=CO[SiH2]1 | 2.75 ± 0.02 | -0.79 ± 0.02 | [1,3] hydrogen shift |

---

Start: CC[C@]1(C)CNN[C@@H](S)[C@@H]1C

| product | barrier (eV) | reaction energy (eV) | kind |
|---|---|---|---|
| CC[C@]1(C)CN[NH2+][C@@H]([S-])[C@@H]1C | 1.42 ± 0.03 | +0.85 ± 0.03 | [1,3] hydrogen shift |

---

Start: O=C1O/C1=C\S

| product | barrier (eV) | reaction energy (eV) | kind |
|---|---|---|---|
| O=C=C([O-])C=[SH+] | 0.25 ± 0.02 | -0.07 ± 0.02 | ring opening |
| O=C(C#[O+])C[S-] | 2.19 ± 0.02 | +0.97 ± 0.09 |  |

---

Start: CCC(C)(C)NOC

| product | barrier (eV) | reaction energy (eV) | kind |
|---|---|---|---|
| CCNC(C)(C)OC | 3.47 ± 0.03 | -1.29 ± 0.02 |  |

---

Start: OC1=C2CCCC2C1

| product | barrier (eV) | reaction energy (eV) | kind |
|---|---|---|---|
| C=C(O)C1=CCCC1 | 1.25 ± 0.01 | -0.88 ± 0.01 | ring opening |
| CC1CCCC1=C=O | 3.16 ± 0.02 | -0.94 ± 0.01 |  |
| C=C1C(=O)CC1CC | 3.49 ± 0.02 | -0.37 ± 0.01 |  |
| CCCC1=C(O)C=C1 | 4.49 ± 0.02 | +1.81 ± 0.01 |  |

---

Start: C=CC#CC(=C=NN)CO

| product | barrier (eV) | reaction energy (eV) | kind |
|---|---|---|---|
| N/N=C1\CC=C=C=C1CO | 2.11 ± 0.03 | +0.47 ± 0.03 | ring closure (ring of 6) |
| N/N=C1/CC=C=C=C1CO | 2.30 ± 0.03 | +0.73 ± 0.03 | ring closure (ring of 6) |